Computed reactions and barriers (gas phase, electronic energies; reactants and products apart; closed-shell steps only; machine-learned potential, ±0.6 kcal/mol)

O=C1N=[C:1]1[Cl:2].S=C=NCC[OH:3] → O=C1N=[C:1]1[O:3]CCN=C=S.[ClH:2] (exchange): broken C1-Cl2, O3-H4; formed C1-O3, Cl2-H4; activation energy 34.8 kcal/mol, reaction energy -8.8 kcal/mol

ClC1=N[C:2]1=[O:1].OC[CH2:3]N=[C:4]=S → OC/[CH:3]=N\[C:4](=S)[C:2]1([OH:1])N=C1Cl (addition): broken C3-H5; formed O1-H5, C2-C4; activation energy 57.8 kcal/mol, reaction energy -3.4 kcal/mol

C[C:1]1([Br:2])OCO[NH:3]1 → C[C:1]1=[N:3]OCO1.[BrH:2] (loss of hydrogen bromide): broken C1-Br2, N3-H4; formed Br2-H4; activation energy 14.7 kcal/mol, reaction energy 2.8 kcal/mol

CO[CH:4]=[CH2:3].FC(F)(F)[c:1]1cc[cH:2][nH]1 → CO[C@@H:4]1[C@:1]2(C(F)(F)F)C=C[C@@H:2](N2)[CH2:3]1 ([4+2] cycloaddition): formed C1-C4, C2-C3; activation energy 34.1 kcal/mol, reaction energy -3.4 kcal/mol

CO[CH:4]=[CH2:3].FC(F)(F)c1c[cH:1]c[nH:2]1 → CO[C@H:4]([C@H:1]1C=C(C(F)(F)F)[N:2]=C1)[CH3:3] (addition): broken N2-H5; formed C1-C4, H5-C3; activation energy 39.0 kcal/mol, reaction energy -5.0 kcal/mol

CO[CH:4]=[CH2:3].FC(F)(F)c1[cH:1]cc[nH:2]1 → CO[C@H:4]([C@H:1]1C=C[N:2]=C1C(F)(F)F)[CH3:3] (addition): broken N2-H5; formed C1-C4, H5-C3; activation energy 39.1 kcal/mol, reaction energy -3.4 kcal/mol

CO[CH:3]=[CH2:2].FC(F)(F)c1cc[cH:1][nH]1 → CO[CH2:3][CH2:2][c:1]1ccc(C(F)(F)F)[nH]1 (addition): broken C1-H4; formed C1-C2, H4-C3; activation energy 102.4 kcal/mol, reaction energy -23.8 kcal/mol

CCCC(=N)C[CH:1]([CH3:2])[F:3] → CCCC(=N)C[CH:1]=[CH2:2].[FH:3] (loss of hydrogen fluoride): broken C1-F3, C2-H4; formed F3-H4; activation energy 62.9 kcal/mol, reaction energy 17.2 kcal/mol

CCCC(=[NH:1])[CH2:2]C(C)F → CCC/C([NH2:1])=[CH:2]/C(C)F ([1,3] hydrogen shift): broken C2-H3; formed N1-H3; activation energy 66.0 kcal/mol, reaction energy 2.9 kcal/mol

CC[CH2:1]C(CC(C)F)=[NH:2] → CC/[CH:1]=C(\CC(C)F)[NH2:2] ([1,3] hydrogen shift): broken C1-H3; formed N2-H3; activation energy 68.9 kcal/mol, reaction energy 3.6 kcal/mol

CCC[C:1](=[NH:2])[CH2:3]C(C)F → CC(F)[CH3:3].CCC[C:1]#[N:2] (fragmentation): broken C1-C3, N2-H4; formed C3-H4; activation energy 100.6 kcal/mol, reaction energy 4.5 kcal/mol

CC[CH2:1][C:2](CC(C)F)=[NH:3] → CC(F)C[C:2]#[N:3].CC[CH3:1] (fragmentation): broken C1-C2, N3-H4; formed C1-H4; activation energy 102.3 kcal/mol, reaction energy 6.8 kcal/mol

CC[CH2:1][C:2](=N)[CH2:3]C(C)F → CC(F)[CH3:3].CC[CH:1]=[C:2]=N (fragmentation): broken C1-H4, C2-C3; formed C3-H4; activation energy 105.4 kcal/mol, reaction energy 32.2 kcal/mol

CO[CH2:1][C:2](=O)[S:3]Cc1ccc(Cl)cc1 → CO[CH:1]=[C:2]=O.Clc1ccc(C[SH:3])cc1 (fragmentation): broken C1-H4, C2-S3; formed S3-H4; activation energy 64.0 kcal/mol, reaction energy 45.4 kcal/mol

Clc1ccc(CSC([CH2:1][O:3][CH3:4])=[O:2])cc1 → Clc1ccc(CSC(=[CH2:1])[OH:2])cc1.[O:3]=[CH2:4] (loss of formaldehyde): broken C1-O3, C4-H5; formed O2-H5; activation energy 68.3 kcal/mol, reaction energy 26.6 kcal/mol

CC(C)[C:1](OCO[NH2:3])=[O:2] → CC(C)[C:1]1([OH:2])OCO[NH:3]1 (rearrangement): broken N3-H4; formed C1-N3, O2-H4; activation energy 44.6 kcal/mol, reaction energy 6.3 kcal/mol

CC(C)[C:1](=O)[O:2][CH2:3][O:4]N → CC(C)[C:1](=O)[O:4]N.[O:2]=[CH2:3] (loss of formaldehyde): broken C1-O2, C3-O4; formed C1-O4; activation energy 51.0 kcal/mol, reaction energy 15.9 kcal/mol

C[CH:1](C)C(OCON)=[O:2] → C[C:1](C)=C(OCON)[OH:2] ([1,3] hydrogen shift): broken C1-H3; formed O2-H3; activation energy 80.6 kcal/mol, reaction energy 26.8 kcal/mol

C[CH:1](C)[C:2](=O)[O:3]CON → C[C:1](C)=[C:2]=O.NOC[OH:3] (fragmentation): broken C1-H4, C2-O3; formed O3-H4; activation energy 82.1 kcal/mol, reaction energy 38.2 kcal/mol